Calculated reactions, lowest barriers found (electronic energies, gas phase; products apart)

{"reactant": "CC(/C=C/F)(CN)CO", "reactions_kcal_mol": [{"product": "C/C(=C/CF)CO.C=N", "barrier": 53.9, "reaction_energy": 22.4, "error": 0.7}, {"product": "C[C@@]1(CN)CO[C@@H](F)C1", "barrier": 70.2, "reaction_energy": -21.1, "error": 0.6}, {"product": "C[C@@]1(CO)CN[C@@H]1CF", "barrier": 74.8, "reaction_energy": 4.5, "error": 0.6}, {"product": "C[C@@]1(CN)CO[C@@H]1CF", "barrier": 75.8, "reaction_energy": 8.4, "error": 0.6}, {"product": "NC[C@@]1(CO)C[C@@H]1CF", "barrier": 80.3, "reaction_energy": 2.9, "error": 2.1}, {"product": "C=N.CC(/C=C/F)CO", "barrier": 101.5, "reaction_energy": 22.9, "error": 0.7}]}


{"reactant": "C/C(CF)=C(/C)CCN", "reactions_kcal_mol": [{"product": "C=C(C)C(C)CF.C=N", "barrier": 49.7, "reaction_energy": 21.1, "error": 0.6}]}


{"reactant": "CC(SC(=O)F)C1CC1", "reactions_kcal_mol": [{"product": "C=CC1CC1.OC(F)=S", "barrier": 51.7, "reaction_energy": 35.6, "error": 0.6}, {"product": "CC=C1CC1.OC(F)=S", "barrier": 61.4, "reaction_energy": 45.0, "error": 0.6}]}


{"reactant": "CC1=C(O)SC(C)NC1", "reactions_kcal_mol": [{"product": "C=C(C)C(O)=S.CC=N", "barrier": 30.1, "reaction_energy": 18.1, "error": 0.7, "type": "retro-[4+2] cycloaddition"}, {"product": "C/C=N/C/C(C)=C(/O)S", "barrier": 38.4, "reaction_energy": 15.3, "error": 0.6}, {"product": "C/C=N\\CC(C)C(O)=S", "barrier": 47.7, "reaction_energy": 2.8, "error": 0.7}, {"product": "CC(=C=O)CNC(C)S", "barrier": 56.8, "reaction_energy": 17.1, "error": 0.6}, {"product": "C[C@@H]1NC[C@@H](C)C(=O)S1", "barrier": 57.5, "reaction_energy": -13.5, "error": 0.6, "type": "[1,3] hydrogen shift"}, {"product": "C=CS/C(O)=C(/C)CN", "barrier": 74.5, "reaction_energy": 20.6, "error": 0.6}]}